Lowest calculated barriers found (gas phase, no zero-point energy; relative to separate molecules; machine-learned potential, ±0.8 kcal/mol)

BN(N)/C=N/C.C#CC#CNC

| product | barrier (kcal/mol) | reaction energy (kcal/mol) | kind |
|---|---|---|---|
| BN(N)C(N=C)/C(C#C)=C/NC | 41.3 | -32.6 | addition |